Isomers, calculated energies in kcal/mol (gas phase, no zero-point energy; best shapes found)

isomer,energy
O=C1CC(=O)N(S)C(=O)N1,0.0
O=C1CC(O)=NC(=O)N1S,12.8 ± 0.7
O=C1CC(=O)N(S)C(O)=N1,19.1 ± 0.7
O=C=NC(=O)CC(=O)NS,19.1 ± 0.7
CC(=O)N(S)C(=O)N=C=O,19.8 ± 0.7
O=C=CC(=O)NC(=O)NS,23.1 ± 0.7

---

isomer,energy
CC#CCC(C)(Cl)Cl,0.0
CC(Cl)=C=C(C)CCl,0.9 ± 0.6
CC#CC(C)(Cl)CCl,1.1 ± 0.6
CC1=C(Cl)C1(C)CCl,18.2 ± 0.6

---

isomer,energy
COCN1C(=O)CC(=O)NC1=O,0.0
COCn1c(O)cc(=O)[nH]c1=O,8.9 ± 0.8
COCn1c(=O)cc(O)[nH]c1=O,9.0 ± 0.8
O=C1CC(=O)N2COCC2(O)N1,11.1 ± 0.8
COCN1C(=O)CC(O)=NC1=O,13.9 ± 0.8
COCN1C(=O)CC(=O)N=C1O,18.1 ± 0.8
COCN(C(C)=O)C(=O)N=C=O,20.9 ± 0.8
COCNC(=O)CC(=O)N=C=O,22.9 ± 0.8
COCNC(=O)NC(=O)C=C=O,33.8 ± 0.8

---

isomer,energy
CC1=CC=C(C)C1(C)OC#N,0.0
CC1=CC(C)C(C)=C1OC#N,1.4 ± 0.8
CC1=C(OC#N)C(C)(C)C=C1,4.0 ± 0.8
C=C1C=CC(C)(C)C12OC2=N,12.9 ± 0.8

---

isomer,energy
CP1CCNCC1,0.0
CC1NCCP1C,0.6 ± 0.5
C=NC(C)P(C)C,12.7 ± 0.5
C/C=N/CCPC,14.7 ± 0.5
C=CP(C)CCN,15.6 ± 0.5

---

isomer,energy
C=N[N+]1=C(CC)C(C)[BH-]1C,0.0
C=[N+]1[BH2-]C(C)(C)[C@H]2[C@@H](C)N21,16.1 ± 0.7
BC(C)(C)/C(CC)=N/N=C,22.2 ± 0.7
CCC1(/N=N/C)BC1(C)C,40.9 ± 0.7

---

isomer,energy
CC(=O)OC(F)(Br)C#N,0.0
N#CC(F)(Br)OCC=O,21.7 ± 0.6
N#C[C@](F)(Br)O[C@@H]1CO1,40.5 ± 0.6

---

isomer,energy
CC[CH-]C#N,0.0
C[CH-]CC#N,24.6 ± 0.4
[CH2-]CCC#N,26.3 ± 0.3
[CH2-]CC=C=N,59.7 ± 2.0

---

isomer,energy
CCC(=O)C(C)(F)C(F)=S,0.0
C=C(OC)C(C)(F)C(F)=S,21.0 ± 0.7
C[C@](F)(C(F)=S)[C@@H]1CCO1,23.0 ± 0.7

---

isomer,energy
CP(C)(=O)CC(O)CC(=O)O,0.0
CP(C)(=O)CC(O)C=C(O)O,23.0 ± 0.8
CP1(C)(O)CC(CC(=O)O)O1,23.5 ± 0.8
CP(C)(O)=CC(O)CC(=O)O,37.4 ± 0.8
CP1(C)(C(=O)O)CC(O)CO1,48.6 ± 0.8